Calculated barriers (gas phase, electronic energies)

Reactant: C[C@]1(Cl)CC[C@@H](S)S1
Product: CC1=CCC(S)S1.Cl
Barrier: 29.0 ± 0.6 kcal/mol

Reactant: C[C@]1(Cl)CC[C@@H](S)S1
Product: C=C1CCC(S)S1.Cl
Barrier: 33.3 ± 0.6 kcal/mol

Reactant: C[C@]1(Cl)CC[C@@H](S)S1
Product: CC(S)(Cl)CCC=S
Barrier: 44.3 ± 0.6 kcal/mol

Reactant: C[C@]1(Cl)CC[C@@H](S)S1
Product: CC1(Cl)CC=CS1.S
Barrier: 63.0 ± 2.1 kcal/mol